Easiest reactions found, calculated (gas phase, electronic energies; products apart; closed-shell steps only; machine-learned potential)

Reactions of NC(=O)C[C@H](O)[C@@H](O)c1cccs1
1. C=C(N)O.O=CC(O)c1cccs1; barrier 41 ± 1 kcal/mol; energy change 42 ± 1 kcal/mol
2. N=C(O)C[C@H](O)[C@@H](O)c1cccs1; barrier 46 ± 1 kcal/mol; energy change 12 ± 1 kcal/mol  ([1,3] hydrogen shift)
3. NC(=O)/C=C/C(O)c1cccs1.O; barrier 70 ± 1 kcal/mol; energy change 17 ± 1 kcal/mol  (loss of water)
4. C[C@H](O)[C@@H](O)c1cccs1.N=C=O; barrier 89 ± 1 kcal/mol; energy change 16 ± 1 kcal/mol  (loss of isocyanic acid)
5. CC(N)=O.O=CC(O)c1cccs1; barrier 91 ± 1 kcal/mol; energy change 18 ± 1 kcal/mol
6. NC(=O)CC=O.OCc1cccs1; barrier 97 ± 1 kcal/mol; energy change 20 ± 1 kcal/mol

Reactions of O[C@@H](CCl)[C@H](O)Cc1ccncc1
1. C=C(O)C(O)Cc1ccncc1.Cl; barrier 68 ± 1 kcal/mol; energy change 16 ± 1 kcal/mol  (loss of hydrogen chloride)
2. Cc1ccncc1.O=CC(O)CCl; barrier 90 ± 1 kcal/mol; energy change 17 ± 1 kcal/mol
3. O[C@@H](CCl)[C@H]1CC2=CC=NC[C@H]2O1; barrier 98 ± 1 kcal/mol; energy change 25 ± 1 kcal/mol

Reactions of O=CC[C@H](O)[C@@H](O)CO
1. OC[C@@H]1O[C@H](O)C[C@@H]1O; barrier 40 ± 1 kcal/mol; energy change -4 ± 1 kcal/mol
2. C=CO.O=CC(O)CO; barrier 40 ± 1 kcal/mol; energy change 26 ± 1 kcal/mol
3. C=CO.O/C=C(\O)CO; barrier 61 ± 1 kcal/mol; energy change 32 ± 1 kcal/mol
4. O.O=CCC(O)/C=C/O; barrier 79 ± 1 kcal/mol; energy change 18 ± 1 kcal/mol  (loss of water)
5. C=C(O)C(O)CC=O.O; barrier 81 ± 1 kcal/mol; energy change 11 ± 1 kcal/mol  (loss of water)
6. O.O=CC/C=C(/O)CO; barrier 84 ± 1 kcal/mol; energy change 14 ± 1 kcal/mol  (loss of water)
7. C[C@H](O)[C@H](CO)OC=O; barrier 89 ± 1 kcal/mol; energy change -8 ± 1 kcal/mol
8. CC=O.O=CC(O)CO; barrier 93 ± 1 kcal/mol; energy change 17 ± 1 kcal/mol  (loss of acetaldehyde)

Reactions of O=C[C@H](O)[C@H](O)CC(F)(F)F
1. O/C=C\O.O=CCC(F)(F)F; barrier 40 ± 1 kcal/mol; energy change 28 ± 1 kcal/mol
2. O[C@@H]1[C@@H](CC(F)(F)F)O[C@H]1O; barrier 57 ± 1 kcal/mol; energy change 14 ± 1 kcal/mol
3. O.O=C/C(O)=C/CC(F)(F)F; barrier 67 ± 1 kcal/mol; energy change 5 ± 1 kcal/mol  (loss of water)
4. O.O=CC(O)/C=C/C(F)(F)F; barrier 69 ± 1 kcal/mol; energy change 18 ± 1 kcal/mol  (loss of water)
5. O.O=C/C=C(\O)CC(F)(F)F; barrier 77 ± 1 kcal/mol; energy change 0 ± 1 kcal/mol  (loss of water)

Reactions of CC(C)[C@H](O)[C@H](O)Cc1ccc(F)cc1
1. CC(C)[C@H](O)[C@H]1CC2=CC=C(F)C[C@@H]2O1; barrier 84 ± 1 kcal/mol; energy change 24 ± 1 kcal/mol

Reactions of OCC(O)CC1CCC1
1. O.OC/C=C/C1CCC1; barrier 70 ± 1 kcal/mol; energy change 14 ± 1 kcal/mol  (loss of water)
2. C=C.C=CCC(O)CO; barrier 71 ± 2 kcal/mol; energy change 21 ± 1 kcal/mol  (retro-[2+2] cycloaddition)
3. C=CCCC.O=CCO; barrier 74 ± 1 kcal/mol; energy change 11 ± 1 kcal/mol
4. O.O/C=C/CC1CCC1; barrier 75 ± 1 kcal/mol; energy change 12 ± 1 kcal/mol  (loss of water)
5. C=C(O)CC1CCC1.O; barrier 78 ± 1 kcal/mol; energy change 8 ± 1 kcal/mol  (loss of water)
6. CO.O=CCC1CCC1; barrier 87 ± 1 kcal/mol; energy change 18 ± 1 kcal/mol  (loss of methanol)
7. CC1CCC1.O=CCO; barrier 88 ± 1 kcal/mol; energy change 15 ± 1 kcal/mol
8. OC1CCCCCOC1; barrier 97 ± 1 kcal/mol; energy change -8 ± 1 kcal/mol
9. C=O.OCCC1CCC1; barrier 99 ± 1 kcal/mol; energy change 24 ± 1 kcal/mol  (loss of formaldehyde)

Reactions of COC[C@H](O)[C@H](O)CC(C)=O
1. C=C(C)O.COCC(O)C=O; barrier 39 ± 1 kcal/mol; energy change 29 ± 1 kcal/mol
2. COC[C@H](O)[C@H](O)/C=C(\C)O; barrier 74 ± 1 kcal/mol; energy change 15 ± 1 kcal/mol  ([1,3] hydrogen shift)
3. C=C(O)C[C@@H](O)[C@@H](O)COC; barrier 75 ± 1 kcal/mol; energy change 14 ± 1 kcal/mol  ([1,3] hydrogen shift)
4. COC/C(O)=C/CC(C)=O.O; barrier 83 ± 1 kcal/mol; energy change 12 ± 1 kcal/mol  (loss of water)
5. CC(=O)CCO.COCC=O; barrier 88 ± 1 kcal/mol; energy change 21 ± 1 kcal/mol
6. CC(=O)CC(O)C=O.COC; barrier 104 ± 1 kcal/mol; energy change 20 ± 1 kcal/mol

Reactions of CC(=O)CC(O)CO
1. C[C@]1(O)C[C@@H](O)CO1; barrier 38 ± 1 kcal/mol; energy change -3 ± 1 kcal/mol
2. C[C@]1(O)C[C@H](O)CO1; barrier 42 ± 1 kcal/mol; energy change -1 ± 1 kcal/mol
3. C/C(O)=C/C(O)CO; barrier 60 ± 1 kcal/mol; energy change 10 ± 1 kcal/mol
4. CC(=O)/C=C/CO.O; barrier 68 ± 1 kcal/mol; energy change 17 ± 1 kcal/mol  (loss of water)
5. C=C(O)CC(O)CO; barrier 73 ± 1 kcal/mol; energy change 15 ± 1 kcal/mol  ([1,3] hydrogen shift)
6. CC(=O)C/C=C\O.O; barrier 75 ± 1 kcal/mol; energy change 11 ± 1 kcal/mol  (loss of water)
7. C.O=C1CC(O)CO1; barrier 76 ± 1 kcal/mol; energy change 0 ± 1 kcal/mol  (loss of methane)
8. C=C(O)CC(C)=O.O; barrier 78 ± 1 kcal/mol; energy change 10 ± 1 kcal/mol  (loss of water)
9. CC(C)=O.O=CCO; barrier 90 ± 1 kcal/mol; energy change 17 ± 1 kcal/mol  (loss of acetone)
10. C=O.CC(=O)CCO; barrier 105 ± 1 kcal/mol; energy change 24 ± 1 kcal/mol  (loss of formaldehyde)
11. CC(=O)CC=O.CO; barrier 107 ± 1 kcal/mol; energy change 23 ± 1 kcal/mol  (loss of methanol)